Computed reactions, easiest found (gas phase, no zero-point energy; relative to separate molecules)

# C=CC=C(O)O.CCSC(C)S

| product | barrier (kcal/mol) | reaction energy (kcal/mol) | kind |
|---|---|---|---|
| CCS[C@H](C)S[C@H](C)C=C(O)O | 41.7 ± 2.2 | -19.2 ± 0.8 | addition |